Computed reactions and their energies (electronic energies, gas phase; relative to separate molecules; products apart, ions in contact; closed-shell steps only; machine-learned potential)

C=C(CC)C(N)(Br)CC

| product | reaction energy (kcal/mol) |
|---|---|
| C=C(CC)C(=[NH2+])CC.[Br-] | 6.5 ± 0.7 |
| CC[C@]1(C)N[C@@]1(Br)CC | 11.4 ± 0.6 |

---

N=C=CCOF

| product | reaction energy (kcal/mol) |
|---|---|
| N=C(F)CC=O | -101.2 ± 0.4 |
| N=C=COCF | -59.9 ± 0.4 |
| F.N=C=CC=O | -78.5 ± 0.4 |

---

CC1=COC1C

| product | reaction energy (kcal/mol) |
|---|---|
| C/C=C(/C)C=O | -24.4 ± 0.3 |
| C[C-]1[O+]=CC1C | 45.6 ± 0.2 |
| C[C@H]1O[C][C@H]1C | 36.2 ± 0.3 |
| C#CC.CC=O | 14.1 ± 0.3 |

---

CCC(=O)SN.CN1C=C(O)O1

| product | reaction energy (kcal/mol) |
|---|---|
| CC.CN1C=C(OC(=O)SN)O1 | 0.1 ± 0.8 |